Computed reactions, easiest found (gas phase, no zero-point energy; relative to separate molecules; products apart, ions in contact; closed-shell steps only; machine-learned potential)

{"reactant": "COCC(S)S.O=C1SSC1=S", "reactions_kcal_mol": [{"product": "COCC(S)SC(=O)C(=S)SS", "barrier": 20.9, "reaction_energy": -18.6, "error": 0.8}]}

* * *

{"reactant": "C=C1C=CC(OC=O)CC1", "reactions_kcal_mol": [{"product": "C=C1C=CC=CC1.O=CO", "barrier": 48.8, "reaction_energy": 14.4, "error": 0.4, "type": "loss of formic acid"}, {"product": "C=C1CC=CCC1.O=C=O", "barrier": 53.2, "reaction_energy": -13.0, "error": 0.4, "type": "loss of carbon dioxide"}, {"product": "C1=C2CC[C@@H]3O[C@H](C2)O[C@H]13", "barrier": 68.2, "reaction_energy": 56.2, "error": 0.4}, {"product": "C=C1C=C=CCC1.O=CO", "barrier": 68.8, "reaction_energy": 57.9, "error": 0.4, "type": "loss of formic acid"}, {"product": "CC1=CC=C(OC=O)CC1", "barrier": 71.5, "reaction_energy": 1.0, "error": 0.4, "type": "[1,5] hydrogen shift"}, {"product": "C=C1C=CC(O)CC1.[C-]#[O+]", "barrier": 71.8, "reaction_energy": 12.6, "error": 0.4, "type": "loss of carbon monoxide"}]}

* * *

{"reactant": "C=C(Cl)/N=C/N.CC1=C(N)C1", "reactions_kcal_mol": [{"product": "C[C@](Cl)(/N=C/N)[C@]1(C)CC1=N", "barrier": 34.4, "reaction_energy": -37.8, "error": 0.8, "type": "addition"}]}

* * *

{"reactant": "C=C([SiH3])SC.OC1C=C1CS", "reactions_kcal_mol": [{"product": "CS[C@@](C)([SiH3])[C@@H]1/C(=C\\S)[C@H]1O", "barrier": 30.0, "reaction_energy": -33.2, "error": 0.8, "type": "addition"}, {"product": "CS[C@@](C)([SiH3])SCC1=C[C@@H]1O", "barrier": 33.6, "reaction_energy": -22.5, "error": 0.8, "type": "addition"}]}

* * *

{"reactant": "C1[SiH2][C@@H]2C[C@H]12.C=CC(S)CO", "reactions_kcal_mol": [{"product": "OC[C@H](S)[C@H]1C[C@@H]2C[C@@H]2C[SiH2]1", "barrier": 59.1, "reaction_energy": -41.5, "error": 0.8}]}

* * *

{"reactant": "CC1(C)C2=C1C2.O=C(F)CO", "reactions_kcal_mol": [{"product": "CC1(C)C2=C[C@@]21O[C@H](F)CO", "barrier": 40.0, "reaction_energy": -25.3, "error": 0.8, "type": "addition"}]}

* * *

{"reactant": "C/N=C/C(N)O.O=CN=O", "reactions_kcal_mol": [{"product": "C/N=C/C(N)=O.O=CNO", "barrier": 25.7, "reaction_energy": -46.5, "error": 2.1}, {"product": "C=N[C@@H]([C@@H](N)O)[C@@H](O)N=O", "barrier": 31.1, "reaction_energy": -20.1, "error": 2.1, "type": "addition"}, {"product": "C/N=C/[C@@H](O)N[C@H](O)N=O", "barrier": 31.6, "reaction_energy": -18.6, "error": 2.1, "type": "addition"}]}

* * *

{"reactant": "C=C1CCC1(C)SCN", "reactions_kcal_mol": [{"product": "CC1=C(C)CC1.NC=S", "barrier": 39.7, "reaction_energy": 3.8, "error": 0.6}, {"product": "C=C1CCC1(C)S.C=N", "barrier": 54.1, "reaction_energy": 21.7, "error": 0.6}, {"product": "C[C@@]12CC[C@]1(C)NCS2", "barrier": 55.2, "reaction_energy": -21.3, "error": 0.7}, {"product": "C[C@@]12CC[C@H]1CNCS2", "barrier": 65.8, "reaction_energy": -6.4, "error": 0.6}, {"product": "C=C(CCCN)C(C)=S", "barrier": 75.2, "reaction_energy": -10.1, "error": 0.6}]}

* * *

{"reactant": "CC1(/N=C\\Cl)BC1", "reactions_kcal_mol": [{"product": "C=[BH-]C(C)=[N+]=CCl", "barrier": 7.0, "reaction_energy": -1.3, "error": 0.5, "type": "ring opening"}, {"product": "BCC(=C)/N=C\\Cl", "barrier": 11.6, "reaction_energy": -13.8, "error": 0.5}]}

* * *

{"reactant": "CO[C@@H]1O[C@@](O)(Cl)CC1=O", "reactions_kcal_mol": [{"product": "COC1OC(=O)CC1=O.Cl", "barrier": 21.4, "reaction_energy": -1.3, "error": 0.7, "type": "loss of hydrogen chloride"}, {"product": "COC1OC(O)=CC1=O.Cl", "barrier": 25.6, "reaction_energy": 9.4, "error": 0.7, "type": "loss of hydrogen chloride"}, {"product": "COC(O)C(=O)CC(=O)Cl", "barrier": 45.0, "reaction_energy": -2.9, "error": 0.7}, {"product": "C=C(O)C(OC)OC(=O)Cl", "barrier": 55.0, "reaction_energy": 5.8, "error": 0.7}, {"product": "C=O.OC1=COC(O)(Cl)C1", "barrier": 61.6, "reaction_energy": 28.0, "error": 0.7, "type": "loss of formaldehyde"}, {"product": "COC1OC(Cl)=CC1=O.O", "barrier": 63.3, "reaction_energy": 15.2, "error": 0.8, "type": "loss of water"}, {"product": "CO[C@@H]1O[C@@](O)(Cl)C=C1O", "barrier": 77.0, "reaction_energy": 6.7, "error": 0.7, "type": "[1,3] hydrogen shift"}]}

* * *

{"reactant": "C[C@@]1(O)CC[C@@H]1C(=O)O", "reactions_kcal_mol": [{"product": "CC(=O)CCC=C(O)O", "barrier": 38.9, "reaction_energy": 8.7, "error": 0.4}, {"product": "C[C@@]12CC[C@@H]1C(O)(O)O2", "barrier": 55.9, "reaction_energy": 26.4, "error": 0.4}, {"product": "C=C(O)CCC=C(O)O", "barrier": 59.0, "reaction_energy": 25.0, "error": 0.4}, {"product": "C[C@@]12CC[C@@H]1C(=O)O2.O", "barrier": 60.9, "reaction_energy": 24.7, "error": 0.4, "type": "loss of water"}, {"product": "C=C(O)CCCC(=O)O", "barrier": 61.5, "reaction_energy": -2.9, "error": 2.0}, {"product": "CC1(O)CCC1=C(O)O", "barrier": 79.6, "reaction_energy": 27.1, "error": 0.4, "type": "[1,3] hydrogen shift"}, {"product": "CCC(C(C)=O)C(=O)O", "barrier": 80.3, "reaction_energy": -11.3, "error": 0.4}]}

* * *

{"reactant": "C=C(CC(O)CCl)C(=N)[O-]", "reactions_kcal_mol": [{"product": "C=C(CC(O)[CH-]Cl)C(N)=O", "barrier": 45.4, "reaction_energy": 35.5, "error": 0.7}, {"product": "C=C([O-])C(N)=O.C=CCCl", "barrier": 62.8, "reaction_energy": 18.3, "error": 0.8}, {"product": "[CH-]=C(CC(O)CCl)C(N)=O", "barrier": 73.9, "reaction_energy": 35.1, "error": 0.8}, {"product": "C=C(/C=C\\CCl)C(=N)[O-].O", "barrier": 89.5, "reaction_energy": 17.6, "error": 0.7, "type": "loss of water"}]}